Isomers, calculated energies in eV (gas phase, no zero-point energy; best shapes found; from a machine-learned potential)

isomer,energy
C=NCSN=C=O,0.00
[O-]N1CC#[N+]SC1,3.28 ± 0.09
C1SN=C2CN1O2,3.75 ± 0.02

isomer,energy
CC#CC#CC(=O)F,0.00
C=C=C=C=CC(=O)F,0.18 ± 0.02
CC#CC(F)=C=C=O,0.58 ± 0.02
CC1=C=C=C=C(F)O1,2.64 ± 0.03